Easiest reactions found, calculated (electronic energies, gas phase; reactants and products apart; closed-shell steps only; machine-learned potential)

Reactions of CC1(C)C(=N)CCC(O)=C1F
1. CC1(C)C(N)=CCC(O)=C1F; barrier 70.6 ± 0.8 kcal/mol; ΔE 1.6 ± 0.8 kcal/mol  ([1,3] hydrogen shift)
2. CC1(C)C(=N)CC=C=C1F.O; barrier 91.8 ± 0.8 kcal/mol; ΔE 57.7 ± 0.8 kcal/mol  (loss of water)
3. CC/C(O)=C(/F)C(C)(C)C#N; barrier 99.5 ± 0.8 kcal/mol; ΔE 7.1 ± 0.8 kcal/mol
4. CCC(=N)C(C)(C)C(F)=C=O; barrier 100.2 ± 0.8 kcal/mol; ΔE 31.7 ± 0.8 kcal/mol

* * *

Reactions of COCC=C=CCS(C)(=O)=O
1. COC/C=C/C1CS(=O)(=O)C1; barrier 60.0 ± 2.1 kcal/mol; ΔE -11.0 ± 0.8 kcal/mol
2. COC/C=C1/C=C[SH](C)(=O)O1; barrier 86.2 ± 0.9 kcal/mol; ΔE 41.8 ± 0.8 kcal/mol
3. COC/C=C1/CC=S(C)(=O)O1; barrier 97.9 ± 0.8 kcal/mol; ΔE 29.4 ± 0.8 kcal/mol

* * *

Reactions of O=CC1=C2OCCC12
1. C=C.O=CC1=CC1=O; barrier 27.4 ± 0.3 kcal/mol; ΔE 1.3 ± 0.3 kcal/mol  (retro-[4+2] cycloaddition)

* * *

Reactions of F[C@H]1O[C@@H]1Cl.N=CC1CO1
1. N=C[C@@H]1C[O+]1[C@H](Cl)[C@H]([O-])F; barrier 45.6 ± 0.7 kcal/mol; ΔE 33.3 ± 0.7 kcal/mol

* * *

Reactions of C/C=C1\ONSC(C)=C1F
1. C/C=C([O-])/C(F)=C(/C)[S+]=N; barrier 14.8 ± 2.1 kcal/mol; ΔE 11.4 ± 2.1 kcal/mol  (ring opening)
2. CC=C=C(F)C(C)=S.N=O; barrier 52.1 ± 0.7 kcal/mol; ΔE 49.7 ± 0.7 kcal/mol  (retro-[4+2] cycloaddition)
3. C=C1SNOC(CC)=C1F; barrier 76.6 ± 0.7 kcal/mol; ΔE 2.5 ± 0.7 kcal/mol  ([1,5] hydrogen shift)

* * *

Reactions of O=C(/C=C/O)C(F)=S
1. OC1C=C(C(F)=S)O1; barrier 37.2 ± 0.6 kcal/mol; ΔE 22.8 ± 0.6 kcal/mol  (ring closure (ring of 4))
2. O=CCC(=O)C(F)=S; barrier 58.0 ± 0.6 kcal/mol; ΔE -1.4 ± 0.6 kcal/mol  ([1,3] hydrogen shift)
3. OC=C=C(O)C(F)=S; barrier 66.9 ± 0.6 kcal/mol; ΔE 25.4 ± 0.6 kcal/mol  ([1,3] hydrogen shift)
4. O=C/C=C(/O)C(F)=S; barrier 71.5 ± 0.6 kcal/mol; ΔE -1.0 ± 0.6 kcal/mol  ([1,5] hydrogen shift)
5. O[C@H]1SC(F)=C2O[C@@H]21; barrier 73.2 ± 0.6 kcal/mol; ΔE 67.4 ± 0.6 kcal/mol